Easiest reactions found, calculated (electronic energies, gas phase; from a machine-learned potential, ±0.5 kcal/mol)

CO[C]CF

| product | barrier (kcal/mol) | reaction energy (kcal/mol) |
|---|---|---|
| CO/C=C\F | 20 | -45 |
| FCC1CO1 | 32 | -45 |